Computed reactions, easiest found (gas phase, electronic energies; reactants and products apart)

reaction, barrier, reaction energy (kJ/mol)
C=C[C@@](C)(CO)[C@@H](O)P(C)C -> C/C=C(/C)C(O)P(C)C.C=O | 181 ± 3 | 74 ± 3
C=C[C@@](C)(CO)[C@@H](O)P(C)C -> C/C=C(\C)CO.CP(C)C=O | 186 ± 3 | 54 ± 3
C=C[C@@](C)(CO)[C@@H](O)P(C)C -> C=CC(C)(C=O)CO.CPC | 199 ± 3 | 71 ± 3
C=C[C@@](C)(CO)[C@@H](O)P(C)C -> C[C@@H]1OC[C@@]1(C)[C@@H](O)P(C)C | 295 ± 3 | 22 ± 3
C=C[C@@](C)(CO)[C@@H](O)P(C)C -> C=CC(C)CO.CP(C)C=O | 375 ± 3 | 61 ± 3
C=C[C@@](C)(CO)[C@@H](O)P(C)C -> C=C[C@H](C)[C@@H](O)P(C)C.C=O | 405 ± 3 | 86 ± 3
C=C[C@@](C)(CO)[C@@H](O)P(C)C -> CP1CCC[C@@](C)(CO)[C@H]1O | 419 ± 3 | -78 ± 3
ClC1=CCN1.O=c1oocc1[SiH3] -> O=C1OO[C@@H]([C@@H]2CN=C2Cl)[C@@H]1[SiH3] | 109 ± 4 | -101 ± 4
ClC1=CCN1.O=c1oocc1[SiH3] -> O[C@@]1([C@H]2CN=C2Cl)OOC=C1[SiH3] | 136 ± 4 | -41 ± 4
ClC1=CCN1.O=c1oocc1[SiH3] -> O[C@@]1([C@@H]2CN=C2Cl)OOC=C1[SiH3] | 141 ± 4 | -40 ± 4
ClC1=CCN1.O=c1oocc1[SiH3] -> O=C1OOC[C@@]1([SiH3])[C@H]1CN=C1Cl | 151 ± 4 | -87 ± 4
ClC1=CCN1.O=c1oocc1[SiH3] -> O=C1OOC[C@@]1([SiH3])[C@@H]1CN=C1Cl | 152 ± 4 | -85 ± 4
CC/C(O)=C/O.O=C=C(Cl)C=O -> C/C=C(\O)C=O.O=C/C(Cl)=C\O | 147 ± 4 | -43 ± 4
C[C@@H](N)[C@@](O)(Cl)CBr -> CC(N)C(=O)CBr.Cl | 164 ± 2 | 50 ± 2
C[C@@H](N)[C@@](O)(Cl)CBr -> CBr.CC(N)C(=O)Cl | 377 ± 2 | 38 ± 2
NC1(N)CC=CC1=O -> C=C/C=C(/[O-])C(N)=[NH2+] | 172 ± 2 | 114 ± 3
NC1(N)CC=CC1=O -> NC1([NH3+])C=CC=C1[O-] | 227 ± 2 | 137 ± 2
NC1(N)CC=CC1=O -> N.N=C1CC=CC1=O | 241 ± 2 | 57 ± 2
NC1(N)CC=CC1=O -> N[C@@]12CC=C[C@]1(O)N2 | 257 ± 2 | 110 ± 2
NC1(N)CC=CC1=O -> N=C(N)CCC=C=O | 344 ± 9 | 51 ± 2
NC1(N)CC=CC1=O -> NC1(N)CC=C=C1O | 356 ± 2 | 276 ± 2
CC1=CC1=S.CN1C=CN(F)C1=N -> Cn1ccn(F)/c1=[NH+]\C1(C)C=C1[S-] | 37 ± 4 | 22 ± 4